Loss of fluoromethane, calculated reaction energy and barrier (electronic energies, gas phase; products apart, ions in contact; closed-shell steps only)

reaction energy, barrier in kcal/mol
COC([O-])(F)CC(F)(F)F → CF.O=C([O-])CC(F)(F)F: -12.3 ± 0.7, 58.6 ± 0.7
CCC(C)(C)CSCF → CC1(C)CCSC1.CF: 4.0 ± 0.6, 96.8 ± 2.1
CC(CF)CS → C=CCS.CF: 27.6 ± 0.4, 109.7 ± 0.5
C=C(CF)C(C)CCN → C#CC(C)CCN.CF: 36.6 ± 0.6, 120.2 ± 2.1